Reactions found by calculation (electronic energies, gas phase; relative to separate molecules; products apart, ions in contact; from a machine-learned potential)

C/[N:1]=[c:2]1/oc(Cl)cs1.FC1O[NH:4]C=[CH:3]1>>C[NH:1][C@:2]1([C@H:3]2C=[N:4]O[C@@H]2F)OC(Cl)=CS1
broken N4–H5; formed N1–H5, C2–C3
barrier 85 ± 4 kJ/mol, reaction energy -107 ± 4 kJ/mol

C/N=c1/o[c:1](Cl)[cH:2]s1.FC1O[NH:4]C=[CH:3]1>>C/N=C1/O[C@:1](Cl)([C@H:3]2C=[N:4]O[C@@H]2F)[CH2:2]S1
broken N4–H5; formed C1–C3, C2–H5
barrier 127 ± 4 kJ/mol, reaction energy -163 ± 4 kJ/mol

C=C(C=O)[C:1]1(Cl)[S:2][C:3]1=O>>C=C(C=O)[C:1](Cl)=[S:2].[O+]#[C-:3]
broken C1–C3, S2–C3
barrier 102 ± 3 kJ/mol, reaction energy -23 ± 3 kJ/mol

C=[C:1](C=O)[C:2]1(Cl)[S:3][C:4]1=O>>C=[C:1](C=O)[C:4](=O)[C:2](Cl)=[S:3]
broken C1–C2, S3–C4; formed C1–C4
barrier 240 ± 3 kJ/mol, reaction energy -19 ± 3 kJ/mol

C[C:1]1(NN)N=C[CH2:2]1>>C/[C:1](=N\C=[CH2:2])NN
broken C1–C2
barrier 111 ± 2 kJ/mol, reaction energy -70 ± 2 kJ/mol

C[C:1]1(NN)N=C[CH2:2]1>>C/[C:1](=N/C=[CH2:2])NN
broken C1–C2
barrier 162 ± 2 kJ/mol, reaction energy -49 ± 2 kJ/mol

C[C:1]1([NH:2][NH2:3])C[CH:4]=N1>>C[C:1]1=N[CH2:4]C1.[NH:2]=[NH:3]
broken C1–N2, N3–H5; formed C4–H5
barrier 217 ± 2 kJ/mol, reaction energy 77 ± 2 kJ/mol

CC1(N[NH2:1])C[CH:2]=[N:3]1>>C[C@]12C[C@H:2]([NH:1]N1)[NH:3]2
broken N1–H4; formed N1–C2, N3–H4
barrier 245 ± 2 kJ/mol, reaction energy -13 ± 2 kJ/mol

CO[C@@]12C[C@@H]1[B:4](C)/[C:3]2=[N:2]\[O:1]C>>CO[C@@]1([C:3]#[N:2])C[C@@H]1[B:4](C)[O:1]C
broken O1–N2, C3–B4; formed O1–B4
barrier 182 ± 4 kJ/mol, reaction energy -350 ± 3 kJ/mol

C=C1[NH:1][SiH:2]1C.CO[N:3]1C[P:4]1F>>C=C1[NH:1][P:4](F)C[N:3](OC)[SiH:2]1C
broken N1–Si2, N3–P4; formed N1–P4, Si2–N3
barrier -2 ± 3 kJ/mol, reaction energy -311 ± 3 kJ/mol

CO[N:3]1P(F)[CH2:4]1.C[SiH]1N[C:2]1=[CH2:1]>>CO[N:3]1P(F)[CH2:4][CH2:1][C@:2]12N[Si@H]2C
broken N3–C4; formed C1–C4, C2–N3
barrier 229 ± 9 kJ/mol, reaction energy -231 ± 3 kJ/mol

C=NN[C@:1]1(C(F)=S)N[C@H:2]1F>>C=NN[C:1](/[NH+]=[CH:2]/F)=C(/F)[S-]
broken C1–C2
barrier 115 ± 3 kJ/mol, reaction energy 12 ± 3 kJ/mol

FC([C@@:3]1([NH:2]N=[CH2:1])N[C@H]1F)=[S:4]>>F/C(=[C:3]1\NC1F)[S:4][CH2:1]N=[NH:2]
broken N2–C3; formed C1–S4
barrier 177 ± 3 kJ/mol, reaction energy 91 ± 3 kJ/mol

C=NN[C@:1]1(C(F)=S)N[C@H:2]1F>>C=NN[C:1](/[NH+]=[CH:2]\F)=C(\F)[S-]
broken C1–C2
barrier 181 ± 9 kJ/mol, reaction energy 19 ± 3 kJ/mol

C=N[NH:1][C@@:2]1(C(F)=S)[C@H](F)[NH:3]1>>C=N/[N:1]=[C:2](\C(F)=S)C(F)[NH2:3]
broken N1–H4, C2–N3; formed N3–H4
barrier 196 ± 3 kJ/mol, reaction energy -75 ± 3 kJ/mol

C=N[NH:1][C@@:2]1(C(F)=S)[C@H](F)[NH:3]1>>C=N/[N:1]=[C:2](/C(F)=S)C(F)[NH2:3]
broken N1–H4, C2–N3; formed N3–H4
barrier 239 ± 3 kJ/mol, reaction energy -83 ± 3 kJ/mol

FC(=S)[C@@]1([NH:3][N:2]=[CH2:1])N[C@H]1F>>FC(=S)[C@@]1([NH2:3])N[C@H]1F.[CH:1]#[N:2]
broken C1–H4, N2–N3; formed N3–H4
barrier 262 ± 3 kJ/mol, reaction energy -63 ± 3 kJ/mol

CN[C:1](C)(OCN)[Cl:2]>>C/[NH+]=[C:1](/C)OCN.[Cl-:2]
broken C1–Cl2
barrier 52 ± 2 kJ/mol, reaction energy 5 ± 2 kJ/mol

C[NH:1][C:2](C)(Cl)[O:3]CN>>C/[N:1]=[C:2](/C)Cl.NC[OH:3]
broken N1–H4, C2–O3; formed O3–H4
barrier 239 ± 2 kJ/mol, reaction energy 53 ± 2 kJ/mol

C[NH:1][C:2](C)(OCN)[Cl:3]>>C/[N:1]=[C:2](\C)OCN.[ClH:3]
broken N1–H4, C2–Cl3; formed Cl3–H4
barrier 281 ± 2 kJ/mol, reaction energy 29 ± 2 kJ/mol

C/[C:1](ON)=[CH:2]\S.N=[C:3]=C1S[NH:4]1>>C[C@H:1](ON)[C@H:2](S)[C:3](=N)C1=[N:4]S1
broken N4–H5; formed C1–H5, C2–C3
barrier 73 ± 3 kJ/mol, reaction energy -193 ± 3 kJ/mol

C/[C:1](C#N)=C/C=C(/CN)[CH3:2]>>C[CH:1](C#N)/C=C\C(CN)=[CH2:2]
broken C2–H3; formed C1–H3
barrier 187 ± 3 kJ/mol, reaction energy 40 ± 3 kJ/mol

C/C(C#[N:1])=C/C=[C:2](\C)CN>>CC1=C=[N:1][C:2](C)(CN)C=C1
formed N1–C2
barrier 246 ± 3 kJ/mol, reaction energy 193 ± 3 kJ/mol

C/[C:1](C#N)=C/C=C(/CN)[CH3:2]>>C[CH:1](C#N)/C=C/C(CN)=[CH2:2]
broken C2–H3; formed C1–H3
barrier 324 ± 3 kJ/mol, reaction energy 28 ± 3 kJ/mol

CC#C[C@@:1]1(C)[S:2][C@@H:3]1C>>CC#C/[C:1](C)=[C:3](/C)[SH:2]
broken C1–S2, C3–H4; formed S2–H4
barrier 201 ± 9 kJ/mol, reaction energy -8 ± 2 kJ/mol

CC#C[C@@]1(C)[S:1][C@@H:2]1[CH3:3]>>CC#CC(C)([SH:1])[CH:2]=[CH2:3]
broken S1–C2, C3–H4; formed S1–H4
barrier 259 ± 2 kJ/mol, reaction energy 29 ± 2 kJ/mol

CC(C)[C@@:1](C)([OH:2])[O:3][C@@H](N)[SiH2]O>>CC(C)[C:1](C)=[O:2].NC([SiH2]O)[OH:3]
broken C1–O3, O2–H4; formed O3–H4
barrier 194 ± 3 kJ/mol, reaction energy 41 ± 3 kJ/mol

CC(C)[C@@](C)(O)O[C@@H]([NH2:1])[SiH2:2]O>>CC(C)[C@@](C)(O)O[C@@H]([NH3+:1])[SiH-:2]O
broken Si2–H3; formed N1–H3
barrier 260 ± 3 kJ/mol, reaction energy 188 ± 3 kJ/mol

CC=[C:1]=C(NC)[CH2:2][CH2:3][OH:4]>>C/C=[CH:1]\C(NC)=[CH2:2].[CH2:3]=[O:4]
broken C2–C3, O4–H5; formed C1–H5
barrier 122 ± 3 kJ/mol, reaction energy 33 ± 3 kJ/mol

CN[C:2](=C=[CH:1]C)[CH2:3][CH2:4]O>>CN[C:2]#C[CH2:1]C.O[CH:4]=[CH2:3]
broken C2–C3, C4–H5; formed C1–H5
barrier 265 ± 3 kJ/mol, reaction energy 121 ± 3 kJ/mol

CNC(CC[OH:3])=[C:2]=[CH:1]C>>CNC1=[C:2]([CH2:1]C)[O:3]CC1
broken O3–H4; formed C1–H4, C2–O3
barrier 269 ± 3 kJ/mol, reaction energy -81 ± 3 kJ/mol

C[CH:1]=[C:2]=C(CCO)[NH:3]C>>C[CH2:1][C:2]1=C(CCO)[N:3]1C
broken N3–H4; formed C1–H4, C2–N3
barrier 297 ± 3 kJ/mol, reaction energy 137 ± 3 kJ/mol

CC=C=C(NC)[CH2:1][CH2:2][OH:3]>>CC=C=C(NC)[CH:1]=[CH2:2].[OH2:3]
broken C1–H4, C2–O3; formed O3–H4
barrier 301 ± 3 kJ/mol, reaction energy 49 ± 3 kJ/mol